[1,5] hydrogen shift, calculated (electronic energies, gas phase; closed-shell steps only)

reaction energy, barrier in eV
O=C(O)CC(=O)OP(=O)(O)O → O=C(/C=C(\[O-])O)O[P+](O)(O)O: 1.11 ± 0.03, 1.21 ± 0.03
N#CC1CC(O)=C1C=O → N#CC1CC(=O)/C1=C\O: -0.14 ± 0.03, 0.32 ± 0.03
CC(=C=C=O)OC#N → C=C(C#CO)OC#N: 1.05 ± 0.02, 3.51 ± 0.02
NC1=CC=NC1 → N=C1C=CNC1: 0.14 ± 0.02, 4.20 ± 0.02
CC[SiH]1C=CC=C(F)O1 → CC[Si]1=CC=CC(F)O1: 1.06 ± 0.03, 2.19 ± 0.03
C=C1NCN=C1F → Cc1[nH]cnc1F: -0.80 ± 0.02, 3.21 ± 0.02
N#C/C=C/OC[SiH3] → N#CC/C=[O+]\C[SiH2-]: 2.72 ± 0.09, 2.87 ± 0.09
CC(=C=C=O)C#N → C=C(C#N)C#CO: 0.73 ± 0.02, 3.48 ± 0.02
C=C(/C(=C\O)OC)C(C)C → CO/C(C=O)=C(/C)C(C)C: -0.41 ± 0.02, 1.08 ± 0.02
C=CC(=C)C1=CCC=C1C → C=CC(=C)C1=C(C)C=CC1: 0.01 ± 0.02, 1.36 ± 0.02
C#C/C(O)=C(\C)N → C=C=C(O)C(=C)N: 0.17 ± 0.02, 2.07 ± 0.02
CC(C)=C/C(C)=C(/F)C#N → CC(C)=C=C(C)C(F)=C=N: 1.89 ± 0.03, 3.16 ± 0.03
C=CC#C/C(C(=C)C)=C(\C)Br → C=CC=C=C(C(=C)C)C(=C)Br: 0.08 ± 0.03, 2.15 ± 0.03
CC(=S)/C=C/C(O)ON → C/C(S)=C/C=C(/O)ON: 0.00 ± 0.03, 2.45 ± 0.03
CC(=O)/C=C(/[O-])O → C=C([O-])C=C(O)O: 2.81 ± 0.01, 4.40 ± 0.02
CC(=O)C1C=C[NH+]=C1F → CC(=[OH+])C1C=CN=C1F: 0.98 ± 0.03, 1.91 ± 0.03
CC#C/C=C(/C=S)B(C)C → C=C=C=CC(C=S)B(C)C: 0.82 ± 0.03, 3.21 ± 0.03
C/C=C/c1cc(=S)so1 → C=C/C=C1/CC(=S)SO1: 0.71 ± 0.03, 3.98 ± 0.03
C/C=C/c1cc(=S)so1 → CC=C=C1C=C(S)SO1: 1.70 ± 0.03, 4.45 ± 0.03
C/N=C(/F)C#CSN → C=NC(F)=C=CSN: 0.24 ± 0.03, 1.80 ± 0.02
C=C(N)/C=C/CBr → C/C(N)=C\C=C/Br: -0.07 ± 0.02, 3.25 ± 0.02